Loss of methanol, calculated barrier and reaction energy (electronic energies, gas phase; products apart; closed-shell steps only; machine-learned potential)

(barrier, reaction energy; kcal/mol)
- COC(C=O)C(C)C → CC(C)C=C=O.CO: 81.2 ± 0.3, 15.2 ± 0.3
- CCCC(C)(CF)OC → CCC/C(C)=C/F.CO: 75.0 ± 0.6, 16.1 ± 0.6
- C=C(N)[C@@](C)(N)[C@](C)(N)OC → C=C(N)C(C)(N)C(C)=N.CO: 54.8 ± 0.8, 11.8 ± 0.8
- CON(S)C1=C(C)C(C)ON1 → CC1=C(N=S)NOC1C.CO: 37.8 ± 0.8, -11.8 ± 2.1
- CCC(C)/C(=C/Cl)OC → CCC(C)=C=CCl.CO: 83.1 ± 0.6, 28.0 ± 0.6
- CCCC(C)(CF)OC → CCC/C(C)=C\F.CO: 70.2 ± 0.6, 15.7 ± 0.6
- COC(/C=C/O)C(C)(O)O → CC(O)(O)C=C=CO.CO: 79.9 ± 0.4, 34.5 ± 0.4
- COC(C)(Br)SCN → C=C(Br)SCN.CO: 75.5 ± 0.6, 21.7 ± 0.6
- CONCCPSC → CO.CSPCC=N: 59.1 ± 0.6, -19.3 ± 0.6
- CO/C(C)=C(/C)C(C)C → C=C=C(C)C(C)C.CO: 76.3 ± 0.4, 28.3 ± 0.4